Isomers by computed energy, kJ/mol (gas phase, electronic energies; best shapes found; from a machine-learned potential, ±2 kJ/mol)

C=C/C=C(/Br)C(=C)C < C/C=C1/CC(C)=C1Br < C=C(C)C(Br)=C=CC < C=C(Br)C(C)=C=CC < C=CC1=C(Br)C1(C)C
0, 18, 48, 49, 124

---

CC(F)C1=CNCO1 < C=[NH+]/C=C(\[O-])C(C)F < C[C@H](F)[C@H]1[CH-][NH+]=CO1 < CC(F)C1=[O+][CH-]NC1
0, 25, 143, 173

---

C/C=C/N=C/NC < C/C=C\N=C/NC < C/N=C/C(C)C=N < [C-]#[N+]C(CC)NC < CN[C@H]1N=C[C@@H]1C
0, 17, 20, 41, 74

---

C[C@H](CO)[C@@H]1SC1(C)C < C/C(=C/C(C)(C)S)CO < CC(C)(S)CC1(C)CO1
0, 35, 60